Lowest calculated barriers found (gas phase, no zero-point energy; products apart; closed-shell steps only)

{"reactant": "O=C1CNCC1(F)S", "reactions_kj_mol": [{"product": "O[C@@]12CNC[C@]1(F)S2", "reaction_energy": 55, "barrier": 140, "error": 2}, {"product": "F.O=C1CNCC1=S", "reaction_energy": 54, "barrier": 214, "error": 2, "type": "loss of hydrogen fluoride"}, {"product": "F.O=C1CNC=C1S", "reaction_energy": -10, "barrier": 239, "error": 2, "type": "loss of hydrogen fluoride"}, {"product": "C=NCC(F)(S)C=O", "reaction_energy": 73, "barrier": 270, "error": 3}, {"product": "O=CCNCC(F)=S", "reaction_energy": 62, "barrier": 314, "error": 2}, {"product": "OC1=CNCC1(F)S", "reaction_energy": 38, "barrier": 336, "error": 2, "type": "[1,3] hydrogen shift"}, {"product": "O[C@@]12CN1C[C@]2(F)S", "reaction_energy": 151, "barrier": 356, "error": 2}]}

{"reactant": "C=C(Cl)C/C(C)=C\\OC", "reactions_kj_mol": [{"product": "CO[C@@H]1CC(Cl)=C[C@H]1C", "reaction_energy": -65, "barrier": 294, "error": 3}, {"product": "CO/C=C(/C)[C@@H]1C[C@@H]1Cl", "reaction_energy": 43, "barrier": 304, "error": 3}]}

{"reactant": "C=C[Si](C)(C)OC", "reactions_kj_mol": [{"product": "C=O.CC=[Si](C)C", "reaction_energy": 293, "barrier": 299, "error": 2, "type": "loss of formaldehyde"}, {"product": "C=C[Si]([CH2-])(C)[OH+]C", "reaction_energy": 301, "barrier": 307, "error": 2, "type": "[1,3] hydrogen shift"}, {"product": "CO[Si@@]1(C)C[C@H]1C", "reaction_energy": 96, "barrier": 333, "error": 9}, {"product": "C=C[SiH](C)C.C=O", "reaction_energy": 213, "barrier": 337, "error": 2, "type": "loss of formaldehyde"}, {"product": "C#C.CO[SiH](C)C", "reaction_energy": 196, "barrier": 389, "error": 2, "type": "loss of acetylene"}, {"product": "C.CO[Si]1(C)C=C1", "reaction_energy": 176, "barrier": 397, "error": 2, "type": "loss of methane"}, {"product": "C[Si]1(C)CCCO1", "reaction_energy": -77, "barrier": 402, "error": 2}]}

{"reactant": "CC1=C(CF)C(C)ON1", "reactions_kj_mol": [{"product": "C/C=C(CF)\\C(C)=[NH+]/[O-]", "reaction_energy": 33, "barrier": 139, "error": 3, "type": "ring opening"}, {"product": "C.Cc1nocc1CF", "reaction_energy": -51, "barrier": 279, "error": 3, "type": "loss of methane"}]}